Calculated reactions, lowest barriers found (gas phase, no zero-point energy; reactants and products apart; closed-shell steps only; from a machine-learned potential)

Reactant: C=N[C@@](C)(F)[C@](C)(N)ON
Product: C/N=C(/C)F.CC(=N)ON
Barrier: 50.1 ± 0.7 kcal/mol
Reaction energy: +6.4 ± 0.7 kcal/mol

Reactant: C=N[C@@](C)(F)[C@](C)(N)ON
Product: C[C@@]1(F)NCN[C@]1(C)ON
Barrier: 52.3 ± 0.7 kcal/mol
Reaction energy: -8.7 ± 0.7 kcal/mol

Reactant: C=N[C@@](C)(F)[C@](C)(N)ON
Product: C[C@@]1(F)NCNO[C@@]1(C)N
Barrier: 55.4 ± 2.1 kcal/mol
Reaction energy: -13.8 ± 0.7 kcal/mol

Reactant: C=N[C@@](C)(F)[C@](C)(N)ON
Product: C=NC(C)(F)C(C)=N.NO
Barrier: 58.5 ± 0.7 kcal/mol
Reaction energy: +16.4 ± 0.7 kcal/mol

Reactant: C=N[C@@](C)(F)[C@](C)(N)ON
Product: C/N=C(/C)F.C=C(N)ON
Barrier: 62.5 ± 0.7 kcal/mol
Reaction energy: +20.1 ± 0.7 kcal/mol

Reactant: C/N=C(\F)C(C)N
Product: CN[C@@]1(F)N[C@H]1C
Barrier: 62.6 ± 0.5 kcal/mol
Reaction energy: +18.5 ± 0.5 kcal/mol

Reactant: C/N=C(\F)C(C)N
Product: C=C/C(F)=N/C.N
Barrier: 70.3 ± 0.5 kcal/mol
Reaction energy: +15.7 ± 0.5 kcal/mol

Reactant: C/N=C(\F)C(C)N
Product: CN/C(F)=C(\C)N
Barrier: 74.1 ± 0.5 kcal/mol
Reaction energy: +7.7 ± 0.5 kcal/mol

Reactant: C/N=C(\F)C(C)N
Product: CC(N)C#N.CF
Barrier: 91.9 ± 0.5 kcal/mol
Reaction energy: +12.2 ± 0.5 kcal/mol

Reactant: C#C[C@H]1C[C@H](/C=N\S)C1
Product: C#C[C@H]1C[C@H](/C=[NH+]\[S-])C1
Barrier: 48.1 ± 0.6 kcal/mol
Reaction energy: +3.8 ± 0.6 kcal/mol

Reactant: C#C[C@H]1C[C@H](/C=N\S)C1
Product: C#CC(C)C/C=C/N=S
Barrier: 54.4 ± 0.7 kcal/mol
Reaction energy: +7.7 ± 2.1 kcal/mol

Reactant: C#C[C@H]1C[C@H](/C=N\S)C1
Product: S/N=C\[C@@H]1CC2=C[C@H]2C1
Barrier: 76.2 ± 0.7 kcal/mol
Reaction energy: +14.6 ± 0.6 kcal/mol

Reactant: C[C@H]1C[C@H](CCl)C1
Product: C=C1CC(C)C1.Cl
Barrier: 61.3 ± 0.5 kcal/mol
Reaction energy: +19.5 ± 0.5 kcal/mol

Reactant: C[C@H]1C[C@H](CCl)C1
Product: C[C@@H]1CC[C@@H](Cl)C1
Barrier: 61.8 ± 0.5 kcal/mol
Reaction energy: -20.1 ± 0.5 kcal/mol

Reactant: C[C@H]1C[C@H](CCl)C1
Product: C=CC.C=CCCl
Barrier: 67.5 ± 2.1 kcal/mol
Reaction energy: +23.1 ± 0.5 kcal/mol

Reactant: C[C@H]1C[C@H](CCl)C1
Product: C=CCC(C)CCl
Barrier: 96.8 ± 0.5 kcal/mol
Reaction energy: -2.6 ± 0.5 kcal/mol

Reactant: C[C@@H](ON)[C@]1(S)CN1
Product: CC(ON)C(=S)CN
Barrier: 29.9 ± 0.6 kcal/mol
Reaction energy: -11.1 ± 0.6 kcal/mol

Reactant: C[C@@H](ON)[C@]1(S)CN1
Product: [CH2-]/[NH+]=C(\S)C(C)ON
Barrier: 49.8 ± 0.6 kcal/mol
Reaction energy: +15.6 ± 0.6 kcal/mol

Reactant: C[C@@H](ON)[C@]1(S)CN1
Product: CC(ON)C1=NC1.S
Barrier: 61.8 ± 0.6 kcal/mol
Reaction energy: +27.7 ± 0.6 kcal/mol

Reactant: C[C@@H](ON)[C@]1(S)CN1
Product: C=CC1(S)CN1.NO
Barrier: 68.8 ± 0.6 kcal/mol
Reaction energy: +18.8 ± 0.6 kcal/mol

Reactant: C=NC1C=C1O.CC(C)C(O)=S
Product: C=NC1=C(O)[C@@H]1[C@](O)(S)C(C)C
Barrier: 28.0 ± 0.8 kcal/mol
Reaction energy: -8.2 ± 0.8 kcal/mol

Reactant: C=NC1C=C1O.CC(C)C(O)=S
Product: C=N[C@@H]1C[C@@]1(O)SC(O)=C(C)C
Barrier: 28.8 ± 0.9 kcal/mol
Reaction energy: -29.9 ± 0.8 kcal/mol

Reactant: C=NC1C=C1O.CC(C)C(O)=S
Product: C=NC1=C[C@@]1(O)S[C@H](O)C(C)C
Barrier: 32.4 ± 0.8 kcal/mol
Reaction energy: -9.0 ± 0.8 kcal/mol

Reactant: C=NC1C=C1O.CC(C)C(O)=S
Product: C=N[C@@H]1C(=O)[C@H]1S[C@@H](O)C(C)C
Barrier: 37.5 ± 0.9 kcal/mol
Reaction energy: -23.0 ± 0.8 kcal/mol